Loss of acetylene: 9 computed examples (electronic energies, gas phase; products apart; closed-shell steps only; machine-learned potential)

(barrier, reaction energy; kJ/mol)
C#CC=C=C(O)NCC | C#C.C#CC(=O)NCC | 183 ± 3 | +18 ± 3
C#C[SiH](S)C(C)=C(C)C | C#C.CC(C)=C(C)[SiH]=S | 231 ± 3 | +130 ± 3
C#C[SiH](O)C(C)C | C#C.CC(C)[SiH]=O | 266 ± 2 | +224 ± 2
C=CC(N=C)NC | C#C.C/N=C/NC | 269 ± 2 | +108 ± 2
C=CC(C)C(C)=C=CPC | C#C.C/C=C(C)/C=C/PC | 278 ± 3 | +105 ± 3
C=CC(C)(Br)C#CNC | C#C.CNC=C=C(C)Br | 288 ± 3 | +141 ± 3
C=CC1CN=NC1=O | C#C.OC1=CCN=N1 | 299 ± 2 | +186 ± 2
C=CC/C(O)=C(\C)O | C#C.C=C(O)C(C)O | 310 ± 1 | +179 ± 1
C=CC(O)=C=C=NC | C#C.C/N=C/C#CO | 331 ± 2 | +216 ± 2